Calculated reaction energies (electronic energies, gas phase; closed-shell steps only; from a machine-learned potential)

# CS[C@H]1C(=O)NC([O-])=C1[C@@H]1CO1

| product | reaction energy (kcal/mol) | kind |
|---|---|---|
| C=CC1=C([O-])NC(=O)C1S(C)=O | -7.3 ± 0.8 |  |

# CC(=O)C(=S)/N=N/CN

| product | reaction energy (kcal/mol) | kind |
|---|---|---|
| C=C([O-])C(=S)/N=[NH+]/CN | +33.4 ± 2.1 | [1,5] hydrogen shift |
| CC(=O)C(=S)N/N=C/N | -28.6 ± 0.6 | [1,3] hydrogen shift |

# CC1=C(C#N)C1=S

| product | reaction energy (kcal/mol) | kind |
|---|---|---|
| CC(=S)C#CC#N | -6.8 ± 0.5 |  |
| C=CC(=C=S)C#N | -17.3 ± 0.5 |  |
| C=C1C(=S)C1=C=N | +31.4 ± 0.5 | [1,5] hydrogen shift |

# C=C1CNCO[C@H]([C@H](C)N)O1

| product | reaction energy (kcal/mol) | kind |
|---|---|---|
| C[C@H](N)[C@H]1OCN2C[C@@]2(C)O1 | +9.7 ± 0.8 |  |
| C[C@@H]1NC[C@H]2CNCO[C@H]1O2 | +20.6 ± 0.8 |  |